Lowest calculated barriers found (electronic energies, gas phase; relative to the pair in contact; products in contact; from a machine-learned potential, ±3 kJ/mol)

C=C[O-].COC(=O)CCl
* C=CO.CO/C([O-])=C/Cl, activation energy 27 kJ/mol, ΔE = +16 kJ/mol  (hydrogen transfer between molecules)
* C=CO.CO/C([O-])=C\Cl, activation energy 31 kJ/mol, ΔE = +18 kJ/mol  (hydrogen transfer between molecules)
* C=COCC(=O)OC.[Cl-], activation energy 47 kJ/mol, ΔE = -88 kJ/mol  (substitution at carbon)
* CC=O.CO/C([O-])=C/Cl, activation energy 60 kJ/mol, ΔE = -1 kJ/mol  (hydrogen transfer between molecules)
* C=COC.O=C([O-])CCl, activation energy 240 kJ/mol, ΔE = -69 kJ/mol  (substitution at carbon)

C=C[O-].N#Cc1ccc(CCl)cc1
* C=CO.N#Cc1ccc([CH-]Cl)cc1, activation energy 44 kJ/mol, ΔE = +30 kJ/mol  (hydrogen transfer between molecules)
* C=COCc1ccc(C#N)cc1.[Cl-], activation energy 46 kJ/mol, ΔE = -99 kJ/mol  (substitution at carbon)
* N#C[C-]1C=CC(CCl)=CC1CC=O, activation energy 64 kJ/mol, ΔE = +20 kJ/mol  (addition)
* C=C1C=CC(C#N)=CC1.C=C=O.[Cl-], activation energy 165 kJ/mol, ΔE = +49 kJ/mol  (loss of chloride)

C=C[O-].CC(=O)CCCl
* C=CC(C)=O.C=CO.[Cl-], activation energy 27 kJ/mol, ΔE = -96 kJ/mol  (loss of chloride)
* C=C([O-])CCCl.C=CO, activation energy 45 kJ/mol, ΔE = +23 kJ/mol  (hydrogen transfer between molecules)
* C=COCCC(C)=O.[Cl-], activation energy 68 kJ/mol, ΔE = -80 kJ/mol  (substitution at carbon)
* C=C([O-])CCCl.CC=O, activation energy 85 kJ/mol, ΔE = +8 kJ/mol  (hydrogen transfer between molecules)
* CC(=O)CCCC=O.[Cl-], activation energy 93 kJ/mol, ΔE = -162 kJ/mol  (substitution at carbon)
* C=C.C=COC(C)=O.[Cl-], activation energy 103 kJ/mol, ΔE = -37 kJ/mol  (loss of chloride)